Computed reactions and their energies (gas phase, electronic energies; reactants and products apart)

{"reactant": "C#CCc1ccco1.C#[N+][O-]", "reactions_kcal_mol": [{"product": "c1coc(Cc2cnoc2)c1", "reaction_energy": -78.5, "error": 0.8, "type": "[3+2] cycloaddition"}, {"product": "C#CCC1=C[C@@H]2ON=C[C@@H]2O1", "reaction_energy": -31.0, "error": 0.8, "type": "[3+2] cycloaddition"}, {"product": "C#CC[C@@]12C=NO[C@@H]1C=CO2", "reaction_energy": -30.5, "error": 0.8, "type": "[3+2] cycloaddition"}, {"product": "C#CCc1cc(/C=N\\O)co1", "reaction_energy": -37.9, "error": 0.8, "type": "addition"}]}

{"reactant": "CC(=O)Oc1ccco1.c1ccncc1", "reactions_kcal_mol": [{"product": "CC(=O)OC1=C[C@@H]2[C@@H]3C=C[C@@H](N=C3)[C@@H]2O1", "reaction_energy": 6.0, "error": 1.1, "type": "[4+2] cycloaddition"}, {"product": "CC(=O)OC1=C[C@@H]2[C@H](O1)[C@H]1C=C[C@@H]2N=C1", "reaction_energy": 6.3, "error": 1.1, "type": "[4+2] cycloaddition"}]}

{"reactant": "C=[N+](C)[O-].O=CCF", "reactions_kcal_mol": [{"product": "CN1COC(CF)O1", "reaction_energy": -21.1, "error": 0.6, "type": "[3+2] cycloaddition"}, {"product": "CN(O)CO/C=C\\F", "reaction_energy": -3.5, "error": 0.6, "type": "addition"}, {"product": "C=NC.[O-]/[O+]=C/CF", "reaction_energy": 63.9, "error": 0.6, "type": "substitution at oxygen"}]}

{"reactant": "F.O=CC1CCC1", "reactions_kcal_mol": [{"product": "OC(F)C1CCC1", "reaction_energy": -11.5, "error": 0.5, "type": "addition"}, {"product": "O=C(F)C1CCC1.[H][H]", "reaction_energy": 3.1, "error": 0.5}]}